Easiest reactions found, calculated (gas phase, electronic energies; reactants and products apart; closed-shell steps only; machine-learned potential)

# C[C@H]1N=N[C@H](CC(N)=O)CN1
→ C=CCC(N)=O.CC=N.N#N: barrier 139 ± 3 kJ/mol; ΔE -89 ± 3 kJ/mol

# CCC(F)N(C)S
→ C/C=C/N(C)S.F: barrier 201 ± 2 kJ/mol; ΔE 74 ± 2 kJ/mol
→ C/[N+]([S-])=C/F.CC: barrier 322 ± 2 kJ/mol; ΔE 127 ± 2 kJ/mol
→ CC/C=N\S.CF: barrier 386 ± 2 kJ/mol; ΔE 88 ± 2 kJ/mol

# C[C@](Cl)(C#N)O[C@]1(P)CN1
→ CC(Cl)(C#N)OC(=P)CN: barrier 196 ± 3 kJ/mol; ΔE -53 ± 3 kJ/mol
→ C=C(C#N)OC1(P)CN1.Cl: barrier 216 ± 3 kJ/mol; ΔE 61 ± 3 kJ/mol
→ C[C@@]1(Cl)O[C@]2(P)CN2C1=N: barrier 246 ± 3 kJ/mol; ΔE -39 ± 3 kJ/mol
→ C[C@@]1(Cl)O[C@@]2(CN2)PC1=N: barrier 281 ± 3 kJ/mol; ΔE -52 ± 3 kJ/mol
→ C[C@]1(Cl)[C]NP[C@]2(CN2)O1: barrier 293 ± 9 kJ/mol; ΔE 103 ± 3 kJ/mol
→ C=C(Cl)C#N.OC1(P)CN1: barrier 307 ± 3 kJ/mol; ΔE 68 ± 3 kJ/mol

# C/N=C(\N)C=O.O=C1CC(=O)S1
→ C/N=C(\N)C1OC(=O)CC(=S)O1: barrier 148 ± 4 kJ/mol; ΔE -48 ± 4 kJ/mol
→ CN(/C(N)=C\O)C1C(=O)SC1=O: barrier 220 ± 9 kJ/mol; ΔE 22 ± 4 kJ/mol

# C#CC1CC1.OC(O)SCBr
→ C=CC1CC1.O=C(O)SCBr: barrier 147 ± 3 kJ/mol; ΔE -173 ± 3 kJ/mol
→ C=C(OC(O)SCBr)C1CC1: barrier 198 ± 3 kJ/mol; ΔE -121 ± 3 kJ/mol
→ OC(O/C=C/C1CC1)SCBr: barrier 223 ± 3 kJ/mol; ΔE -116 ± 3 kJ/mol
→ C=C(C1CC1)C(Br)SC(O)O: barrier 315 ± 9 kJ/mol; ΔE -160 ± 3 kJ/mol

# CC1=CCC2=C1C2
→ CC1=C2CC2C=C1: barrier 138 ± 1 kJ/mol; ΔE -81 ± 1 kJ/mol
→ CC1=C2CC2=CC1: barrier 143 ± 1 kJ/mol; ΔE 18 ± 1 kJ/mol

# C=C(Br)[Si](N)(CC)CC
→ Br.C#C[Si](N)(CC)CC: barrier 238 ± 3 kJ/mol; ΔE 111 ± 3 kJ/mol
→ C=C(Br)[Si](=N)CC.CC: barrier 334 ± 3 kJ/mol; ΔE 214 ± 3 kJ/mol
→ C=CBr.CC[Si](=N)CC: barrier 341 ± 3 kJ/mol; ΔE 230 ± 3 kJ/mol
→ C/C=[Si](\N)CC.C=CBr: barrier 370 ± 3 kJ/mol; ΔE 240 ± 3 kJ/mol

# COCC(N)CO
→ C=C(N)COC.O: barrier 321 ± 2 kJ/mol; ΔE 34 ± 2 kJ/mol
→ COCC([NH3+])[CH-]O: barrier 325 ± 2 kJ/mol; ΔE 289 ± 2 kJ/mol
→ C=O.COCCN: barrier 411 ± 2 kJ/mol; ΔE 95 ± 2 kJ/mol
→ COC.N=CCO: barrier 448 ± 2 kJ/mol; ΔE 91 ± 2 kJ/mol